Computed reactant, transition state and product (gas phase, no zero-point energy; ±1.1 kcal/mol)

NC(=O)c1ccc(-c2ccncc2)cc1 → N=C(O)c1ccc(-c2ccncc2)cc1 ([1,3] hydrogen shift)

Start (Å)
C -1.943 0.722 0.591
C -1.151 0.499 -0.524
C 0.117 -0.073 -0.394
C 0.572 -0.420 0.879
C -0.222 -0.198 1.997
C -1.482 0.381 1.861
C 0.959 -0.312 -1.584
C 0.410 -0.770 -2.780
C 1.242 -0.975 -3.874
N 2.559 -0.755 -3.861
C 3.079 -0.318 -2.711
C 2.335 -0.088 -1.561
C -2.398 0.642 3.015
N -1.826 0.637 4.256
O -3.590 0.823 2.856
H -2.926 1.160 0.500
H -1.508 0.785 -1.504
H 1.535 -0.897 0.992
H 0.132 -0.522 2.967
H -0.646 -0.984 -2.857
H 0.830 -1.337 -4.807
H 4.146 -0.135 -2.712
H 2.819 0.288 -0.671
H -0.842 0.792 4.359
H -2.423 0.931 5.008

Saddle point (Å), 45.0 kcal/mol above the start
C -1.906 0.651 0.658
C -1.146 0.436 -0.482
C 0.157 -0.060 -0.388
C 0.683 -0.339 0.877
C -0.073 -0.123 2.018
C -1.371 0.376 1.916
C 0.967 -0.286 -1.603
C 0.389 -0.738 -2.789
C 1.192 -0.934 -3.904
N 2.509 -0.715 -3.922
C 3.058 -0.281 -2.784
C 2.342 -0.056 -1.616
C -2.194 0.619 3.105
N -1.888 0.538 4.374
O -3.430 0.980 3.037
H -2.912 1.040 0.594
H -1.558 0.676 -1.452
H 1.680 -0.749 0.964
H 0.345 -0.359 2.988
H -0.668 -0.958 -2.843
H 0.758 -1.291 -4.829
H 4.123 -0.100 -2.810
H 2.850 0.318 -0.738
H -0.978 0.315 4.745
H -3.149 0.913 4.324

Product (Å), 11.3 kcal/mol from the start
C -1.875 0.641 0.736
C -1.135 0.434 -0.421
C 0.168 -0.063 -0.355
C 0.708 -0.353 0.900
C -0.029 -0.148 2.054
C -1.328 0.356 1.987
C 0.964 -0.278 -1.580
C 0.380 -0.728 -2.764
C 1.179 -0.924 -3.884
N 2.496 -0.704 -3.909
C 3.047 -0.267 -2.774
C 2.337 -0.043 -1.602
C -2.116 0.593 3.220
N -1.747 0.510 4.432
O -3.392 0.948 2.954
H -2.878 1.034 0.674
H -1.566 0.681 -1.380
H 1.705 -0.767 0.971
H 0.412 -0.401 3.008
H -0.677 -0.950 -2.812
H 0.740 -1.281 -4.806
H 4.115 -0.084 -2.804
H 2.849 0.331 -0.726
H -0.772 0.249 4.509
H -3.805 1.088 3.814

Changing bonds at start, saddle and product (Å; atoms numbered as listed): N14–H25 1.00, 1.32, 2.22; O15–H25 2.45, 1.32, 0.96